Computed activation energies (gas phase, no zero-point energy; relative to separate molecules; closed-shell steps only; from a machine-learned potential)

{
  "reactant": "O=C(F)C1=CON1.OC1CSS1",
  "reactions_kj_mol": [
    {
      "product": "O[C@](F)(O[C@@H]1CSS1)C1=CON1",
      "barrier": 179,
      "error": 4,
      "type": "addition"
    },
    {
      "product": "O/C(F)=C1\\NO[C@H]1O[C@@H]1CSS1",
      "barrier": 272,
      "error": 4,
      "type": "addition"
    }
  ]
}


{
  "reactant": "CCC1=CC(C)COC1",
  "reactions_kj_mol": [
    {
      "product": "C=C(C)/C=C(/CC)CO",
      "barrier": 327,
      "error": 2
    },
    {
      "product": "CC1COCC2(CC2)C1",
      "barrier": 365,
      "error": 8
    }
  ]
}


{
  "reactant": "CCSC1NO1.FC1(F)C2=C1C2",
  "reactions_kj_mol": [
    {
      "product": "CCSC=N.O=C1CC1=C(F)F",
      "barrier": 56,
      "error": 4
    }
  ]
}


{
  "reactant": "C=C/C(C)=N\\N.O=C1N2CC12S",
  "reactions_kj_mol": [
    {
      "product": "C=C/C(C)=N\\NC(=O)C1(S)CN1",
      "barrier": 95,
      "error": 4
    }
  ]
}


{
  "reactant": "CC[C@H]1[C@@H](C)[C@]1(O)CN",
  "reactions_kj_mol": [
    {
      "product": "CCC(CC)/C(O)=C/N",
      "barrier": 307,
      "error": 3
    },
    {
      "product": "CC[C@@H]1C(=O)[C@@H]1C.CN",
      "barrier": 401,
      "error": 3,
      "type": "loss of methylamine"
    },
    {
      "product": "C=N.CC[C@H]1[C@@H](C)[C@H]1O",
      "barrier": 449,
      "error": 3
    }
  ]
}


{
  "reactant": "BrC1=NNCC1",
  "reactions_kj_mol": [
    {
      "product": "BrC1C[CH-][NH+]=N1",
      "barrier": 241,
      "error": 2,
      "type": "hydrogen shift"
    },
    {
      "product": "BrC1=CC[NH2+][N-]1",
      "barrier": 248,
      "error": 2,
      "type": "hydrogen shift"
    },
    {
      "product": "C=[NH+][N-]C(=C)Br",
      "barrier": 270,
      "error": 2,
      "type": "ring opening"
    },
    {
      "product": "Br[C-]1CCN=[NH+]1",
      "barrier": 283,
      "error": 2,
      "type": "[1,2] hydrogen shift"
    },
    {
      "product": "BrC1=[NH+][N-]CC1",
      "barrier": 283,
      "error": 2,
      "type": "[1,2] hydrogen shift"
    },
    {
      "product": "Br[C@]12C[C@H]1NN2",
      "barrier": 414,
      "error": 2
    },
    {
      "product": "BrC1CCN=N1",
      "barrier": 450,
      "error": 9,
      "type": "[1,3] hydrogen shift"
    }
  ]
}